Lowest calculated barriers found (gas phase, electronic energies; reactants and products apart; closed-shell steps only)

C[C@@]1(CO)OCP[C@@H]1Br

| product | barrier (kJ/mol) | reaction energy (kJ/mol) |
|---|---|---|
| Br.CC1(CO)C=PCO1 | 176 ± 3 | +60 ± 3 |
| C=P[C@H](Br)[C@@](C)(O)CO | 239 ± 3 | +30 ± 3 |
| C=C(CO)C(Br)PCO | 286 ± 3 | +54 ± 3 |
| C[C@@]1(O)COCP[C@@H]1Br | 354 ± 3 | -9 ± 3 |
| CC1(CBr)COPCO1 | 355 ± 3 | -16 ± 3 |
| C=O.C[C@H]1OCP[C@@H]1Br | 480 ± 3 | +84 ± 3 |

COC1=C(C)C1Cl

| product | barrier (kJ/mol) | reaction energy (kJ/mol) |
|---|---|---|
| COC1(Cl)C=C1C | 92 ± 2 | -5 ± 2 |
| C=C1C=C1OC.Cl | 125 ± 2 | +112 ± 2 |
| CC1=CC1=O.CCl | 250 ± 2 | -2 ± 2 |

CC1(C=N)CCCN=N1

| product | barrier (kJ/mol) | reaction energy (kJ/mol) |
|---|---|---|
| C#N.CC1=NNCCC1 | 172 ± 3 | -3 ± 3 |
| C[C@@]12CCC=NN1[C@@H]2N | 186 ± 3 | +26 ± 3 |
| C=N.CC1=NN=CCC1 | 248 ± 3 | +67 ± 3 |
| C=CC/N=N\C(C)=C/N | 273 ± 3 | +100 ± 3 |
| C.N=CC1=NN=CCC1 | 287 ± 3 | +27 ± 3 |
| C[C@@]12CC[C@@H](N=N1)[C@@H]2N | 332 ± 3 | -61 ± 3 |

C=CC(=O)CCN

| product | barrier (kJ/mol) | reaction energy (kJ/mol) |
|---|---|---|
| CCC(=O)CC=N | 219 ± 2 | -24 ± 2 |
| C=CC1(O)CCN1 | 227 ± 2 | +70 ± 2 |
| CC1NCCC1=O | 246 ± 2 | -51 ± 2 |
| C=C/C(O)=C/CN | 300 ± 2 | +18 ± 2 |
| C=C=C(O)CCN | 304 ± 2 | +110 ± 2 |

CC(=O)NC(O)(C#N)CC(=O)O

| product | barrier (kJ/mol) | reaction energy (kJ/mol) |
|---|---|---|
| CC(=N)O.N#CC(=O)CC(=O)O | 124 ± 4 | +120 ± 4 |
| C/C(O)=N\C(O)(C#N)CC(=O)O | 213 ± 4 | +64 ± 4 |
| C/C([O-])=N/C([OH2+])(C#N)CC(=O)O | 260 ± 4 | +220 ± 4 |
| C=C1NC(O)(CC(=O)O)C(=N)O1 | 364 ± 4 | +68 ± 4 |

C[Si](C)(C)CC(O)(C#N)OC(F)(F)F

| product | barrier (kJ/mol) | reaction energy (kJ/mol) |
|---|---|---|
| C[Si](C)(C)/C=C(/O)C#N.OC(F)(F)F | 202 ± 4 | +39 ± 4 |
| C[Si](C)(C)/C=C(\O)C#N.OC(F)(F)F | 205 ± 4 | +38 ± 4 |
| C[Si](C)(C)CC(=O)OC(F)(F)F.[C-]#[NH+] | 236 ± 4 | +51 ± 4 |
| C.C=[Si](C)CC(O)(C#N)OC(F)(F)F | 404 ± 4 | +225 ± 4 |

CC(=O)/C=C/NC(C)=O.CS

| product | barrier (kJ/mol) | reaction energy (kJ/mol) |
|---|---|---|
| CSC(CC(C)=O)NC(C)=O | 176 ± 3 | -70 ± 3 |
| CC(=O)NC(/C=C(/C)O)CS | 181 ± 3 | -57 ± 3 |
| CC(=O)/C=C/N.CSC(C)=O | 183 ± 3 | +11 ± 3 |

CC(=O)OCC(=O)/C=C/C1CCC1

| product | barrier (kJ/mol) | reaction energy (kJ/mol) |
|---|---|---|
| C[C@@]12OCC(=C[C@@H](C3CCC3)O1)O2 | 271 ± 2 | +176 ± 2 |
| C=C(/C=C/C(=O)COC(C)=O)CC | 344 ± 9 | -38 ± 2 |